Computed activation energies (electronic energies, gas phase; closed-shell steps only; from a machine-learned potential)

**CC1(SC(=O)F)C=C1**

| product | barrier (kcal/mol) |
|---|---|
| CC1=CC1OC(F)=S | 26 ± 1 |
| CC1=CC1F.O=C=S | 36 ± 1 |

**C/C=C1\NC(C)OC1(C)C**

| product | barrier (kcal/mol) |
|---|---|
| C=CN/C(=C\C)C(C)(C)O | 65 ± 1 |
| CC1C(=N)C1(C)C.CC=O | 67 ± 1 |
| C=COC(C)(C)C(=N)CC | 68 ± 1 |
| CCC(NC(C)=O)=C(C)C | 75 ± 1 |
| C.C/C=C1\N=COC1(C)C | 90 ± 1 |

**CC#CCO[Si](C)=O**

| product | barrier (kcal/mol) |
|---|---|
| CC#C[C@H]1O[Si@@]1(C)O | 54 ± 1 |
| CC1=C(CO[SiH]=O)C1 | 79 ± 1 |

**NC1=CCC2=CCN12**

| product | barrier (kcal/mol) |
|---|---|
| C=CC1=NC(N)=CC1 | 19 ± 1 |
| NC1=NCC=C2CC21 | 61 ± 2 |
| N=C1CCC2=CCN12 | 63 ± 1 |
| N[C@H]1[C@H]2C[C@]23C=CN13 | 68 ± 1 |
| N=C1[C@H]2C[C@]23CCN13 | 76 ± 1 |